Computed reactions and their energies (electronic energies, gas phase; relative to separate molecules; from a machine-learned potential, ±0.03 eV)

reactant: C[C:1](N)=[C:2]=O.N=C1OC([OH:4])=[CH:3]1
product: C[C@@H:1](N)[C:2](=O)[C@H:3]1C(=N)OC1=[O:4]
bonds: broken O4–H5; formed C1–H5, C2–C3
reaction energy: -2.74 eV

reactant: C[C:1](N)=[C:2]=O.N=C1O[C:4](O)=[CH:3]1
product: C[C@:1]1(N)[C:2](=O)[C@:4]2(O)OC(=N)[C@H:3]12
bonds: formed C1–C3, C2–C4
reaction energy: -1.71 eV

reactant: CC(C=O)[CH:3]=[NH:4].CO/[N:1]=C(/Cl)[CH3:2]
product: CO[N:1](C(Cl)=[CH2:2])[C@H:3]([C@H](C)C=O)[NH2:4]
bonds: broken C2–H5; formed N1–C3, H5–N4
reaction energy: -0.27 eV

reactant: FCO[C:1]1([Cl:2])[CH2:3][O:4]1
product: FCO[C:1]([CH2:3][Cl:2])=[O:4]
bonds: broken C1–Cl2, C3–O4; formed Cl2–C3
reaction energy: -1.60 eV

reactant: FCO[C:1]1(Cl)[CH2:2][O:3]1
product: FCO[CH:1](Cl)[CH:2]=[O:3]
bonds: broken C1–O3, C2–H4; formed C1–H4
reaction energy: -0.77 eV